Calculated reactions, lowest barriers found (gas phase, electronic energies; products apart; ±3 kJ/mol)

reaction, barrier, reaction energy (kJ/mol)
C=CC(=C)SN(C=C)CC -> C=CC(=S)CC/C=N/CC | 114 | -67
C=CC(=C)SN(C=C)CC -> C=CC(=S)CC/C=N\CC | 133 | -49
C=CC(=C)SN(C=C)CC -> C=C/N=C/C.C=CC(C)=S | 179 | 17
C=CC(=C)SN(C=C)CC -> C=C.C=CC(=C)S/N=C/C | 258 | 71
C=CC(=C)SN(C=C)CC -> C=C1C/C(=C\C)SN1CC | 296 | -63